Isomers by computed energy, kcal/mol (gas phase, electronic energies; best shapes found)

isomer,energy
C=C1CC(=C=C=S)OC1=C,0.0
S=C=CC1=CC2=C(CC2)O1,9.9 ± 0.7
O=C1CCC12CC2=C=C=S,26.6 ± 0.7
S=C=C=C1CC2=C(CC2)O1,26.8 ± 0.7

isomer,energy
NC1=COP(O)C1,0.0
NC1(C=O)CP1O,20.2 ± 0.5
N=C(C=O)CPO,25.0 ± 0.5
C=P(O)=C(N)C=O,55.0 ± 0.5

isomer,energy
CC[CH+]/C=C\Br,0.0
C[C@H]1C[C@H]1[CH+]Br,3.9 ± 0.4
[CH2+][C@@H]1[C@H](C)[C@@H]1Br,12.6 ± 0.4

isomer,energy
C=C(N[S-])C(=S)C=[NH2+],0.0
C/C(N=S)=C(/S)C=N,1.2 ± 2.1
C=C(N=S)/C(S)=C\N,11.9 ± 2.1
C=C(N=S)C(=S)CN,14.3 ± 2.1

isomer,energy
CC(=O)CC(=O)C(C)Cl,0.0
C=C(C)OC(=O)C(C)Cl,6.0 ± 0.6
C=C1CO[C@H]([C@H](C)Cl)O1,20.4 ± 0.6
C=C(C)O/C(O)=C(/C)Cl,28.8 ± 0.6

isomer,energy
O=C(O)NC(F)CS,0.0
OC(O)=NC(F)CS,19.6 ± 0.6
OC1(O)NC(F)CS1,21.3 ± 0.6

isomer,energy
FC(F)(F)OC1C=CC=NC1,0.0
FC(F)(F)O[C@H]1C=C[C@H]2CN21,18.5 ± 0.8
FC(F)(F)ON1C=CC=CC1,34.3 ± 0.8
C=C/C=C\C=N\OC(F)(F)F,37.7 ± 0.8

isomer,energy
O/C=C1/SCCCC1=S,0.0
O=CC1=C(S)CCCS1,1.3 ± 0.6
O=CC1SCCCC1=S,3.5 ± 0.6
O/C=C1/SCCC=C1S,9.6 ± 0.6
[O-]/C=C1\SCCC=C1[SH2+],67.5 ± 0.6

isomer,energy
CC(=N)CN,0.0
C=C(N)CN,3.1 ± 0.4
C=C([NH3+])[CH-]N,61.9 ± 0.4
[CH-]=C([NH3+])CN,75.2 ± 0.4

isomer,energy
CC(=O)ON[C@H](C)C[C@H]1NS1,0.0
CC(=O)N(O)[C@H](C)C[C@H]1NS1,3.1 ± 0.8
CC(=O)[C@]1(C[C@@H](C)NO)NS1,7.8 ± 0.8